[1,2] hydrogen shift: 12 computed examples (electronic energies, gas phase; closed-shell steps only; from a machine-learned potential)

(barrier, reaction energy; kJ/mol)
- CC/C=N\CCCNC → CC[C]NCCCNC: 345 ± 3, 128 ± 3
- CC1(C)[SiH2]C1=C=O → CC1(C)[SiH-]C1C#[O+]: 158 ± 2, 43 ± 2
- C=C(C(C)N=N)N(C)C → C=C([C-](C)[NH+]=N)N(C)C: 244 ± 3, 32 ± 3
- CC#CC1=[O+][C-]=C(Cl)C1 → CC#CC1=CC(Cl)[C]O1: 90 ± 3, -66 ± 3
- CC[C@@](S)(C(O)O)[C@@H]1CS1 → CCC(S)(C(O)O)C1[CH-][SH+]1: 302 ± 3, 236 ± 3
- CC1N=C(Cl)NO1 → CC1N=C(Cl)[N-][OH+]1: 221 ± 2, 145 ± 2
- CCCC1=C(N)ON1 → CCCC1[N-]OC1=[NH2+]: 205 ± 2, 108 ± 2
- N#CSC1=CCC(=S)S1 → N#C/[S+]=C1/C=CC([S-])S1: 192 ± 3, 176 ± 9
- N#CSC1=CCC(=S)S1 → N#C/[S+]=C1/CC=C([S-])S1: 203 ± 3, 146 ± 9
- COC(=O)C/C(N)=N\S → COC(=O)C/C(N)=[NH+]\[S-]: 191 ± 3, 18 ± 3
- C=C=C1N[C]C(=N)O1 → C=C=C1N=CC(=N)O1: 199 ± 2, -156 ± 2
- CCC1=CCN=C1 → CCC1=CCN[C]1: 330 ± 2, 142 ± 2